Computed reactions, easiest found (gas phase, electronic energies; reactants and products apart; closed-shell steps only; machine-learned potential)

Start: C=C=CC(C)=O.ONC1CCO1

| product | barrier (kJ/mol) | reaction energy (kJ/mol) |
|---|---|---|
| C=C(/C=C(\C)O)ONC1CCO1 | 245 ± 4 | -91 ± 4 |
| C=C=C.CC(=O)ONC1CCO1 | 246 ± 4 | -35 ± 4 |
| CC(=O)/C=C1\CCOC(NO)C1 | 309 ± 4 | -231 ± 4 |

---

Start: CC1=CNO1

| product | barrier (kJ/mol) | reaction energy (kJ/mol) |
|---|---|---|
| CC(=O)C=N | 78 ± 1 | -252 ± 2 |
| CC1[C]NO1 | 249 ± 2 | 118 ± 2 |